Substituent effects on [R]C=CC(C)=O with hydrogen bromide (addition), computed (gas phase, no zero-point energy; relative to separate molecules; lowest routes found; machine-learned potential, ±0.6 kcal/mol)

R = 4-fluorophenyl: Br.CC(=O)/C=C/c1ccc(F)cc1 → CC(=O)C(Br)Cc1ccc(F)cc1

R,barrier relative to R = H / kcal/mol,reaction energy / kcal/mol
H,0,-20
methyl,2,-17
trifluoromethyl,3,-21
4-chlorophenyl,4,-16
ethynyl,4,-16
4-fluorophenyl,4,-15
nitro,5,-22
chloro,7,-19
(R = H: 37 kcal/mol)